Calculated reactions (gas phase, electronic energies; products apart; closed-shell steps only; ±3 kJ/mol)

CNC(=N)[C:2](F)([O:1]NC)[OH:3] → CNC(=N)[C:2](F)=[O:3].CN[OH:1] (fragmentation): broken O1-C2, O3-H4; formed O1-H4; barrier 200 kJ/mol, reaction energy 42 kJ/mol

CNO[C:1](C(=N)NC)([OH:2])[F:3] → CNO[C:1](C(=N)NC)=[O:2].[FH:3] (loss of hydrogen fluoride): broken C1-F3, O2-H4; formed F3-H4; barrier 205 kJ/mol, reaction energy 2 kJ/mol

CNOC(O)(F)C(=[NH:1])[NH:2]C → CNOC(O)(F)/C([NH2:1])=[N:2]\C ([1,3] hydrogen shift): broken N2-H3; formed N1-H3; barrier 235 kJ/mol, reaction energy 21 kJ/mol

CNOC(O)(F)[C:1](=[NH:2])[NH:3]C → CNOC(O)(F)[C:1]#[N:2].C[NH2:3] (loss of methylamine): broken C1-N3, N2-H4; formed N3-H4; barrier 288 kJ/mol, reaction energy 104 kJ/mol